Calculated reactions (gas phase, electronic energies; relative to separate molecules; ±0.8 kcal/mol)

O=C(O)CCN=[C:1]=[NH:2].[N+](#[CH:3])[O-:4]>>O=C(O)CC/N=[c:1]1/[nH:2][cH:3]n[o:4]1
formed C1–O4, N2–C3
barrier 18.8 kcal/mol; energy change -51.8 kcal/mol